Isomers by computed energy, kJ/mol (gas phase, electronic energies; best shapes found; machine-learned potential, ±2 kJ/mol)

CNC(=O)C1=CC=NC1 < CNC(=O)C1C=CN=C1 < C/N=C(/O)C1=CC=NC1
0, 16, 57

[N-]=[N+]=NCC(F)(F)F < [N-]=[N+]=NC(F)(F)CF < N=N/N=C/C(F)(F)F < N=N/N=C\C(F)(F)F < C=N/N=N\C(F)(F)F
0, 35, 75, 91, 106

CC(=N)/C(Cl)=C\S < CC(=N)C(=S)CCl < CC(=N)C1(Cl)CS1 < C=C(N)C1(Cl)CS1 < C/N=C/C1(Cl)CS1 < CC1=NC1(Cl)CS < CC(=N)[C-]1C[S+]1Cl
0, 3, 8, 28, 47, 87, 158

CCC(CO)C(=N)CO < CC/C(CO)=C(/N)CO < CC/C(CO)=C(\N)CO < CC[C@@H](CO)[C@]1(N)CO1
0, 25, 26, 54

BrC1CNSC1 < C=NSCCBr < BrCC1CNS1
0, 56, 83

C=C/C(F)=C\C=S < FC1=CC/C1=C\S < FC1=CCC1C=S < F[C@@]12C=C[C@@H]1[C@@H]2S
0, 59, 63, 171